Loss of ammonia, calculated reaction energy (electronic energies, gas phase; products apart; closed-shell steps only; ±2 kJ/mol)

reaction energy in kJ/mol
C=C1CC[C@@H](Br)[C@@]1(C)N → C=C1CCC(Br)C1=C.N: 66
NC1(N)C(CC=S)N1O → N.N=C1C(CC=S)N1O: 117
CS[C@@]1(N)CC[C@H]1C → CSC1=C(C)CC1.N: 77
COC(C)(C)CCN → C=CC(C)(C)OC.N: 59
C=COC#CN(N)CSCN → C=COC#C/N=C\SCN.N: -73
CN(N)C1=NCOC1 → C=NC1=NCOC1.N: -9
NOC(=C=O)C(=O)P → N.O=C1OC(=P)C1=O: -145
CC(/C=C/CN)=N\C(N)O → CC(/C=C/CN)=N\C=O.N: 26
NCCC(Cl)(Cl)CO → C=CC(Cl)(Cl)CO.N: 81
N=C=C1COC1N → N.N#CC1=COC1: -15
N[C@@H](O)[C@@](S)(Cl)[C@H](F)C#CO → N.O=C[C@@](S)(Cl)[C@H](F)C#CO: 65
NCCC(Cl)(Cl)CO → ClC1(Cl)CCOC1.N: 48